Lowest calculated barriers found (gas phase, electronic energies; reactants and products apart; closed-shell steps only)

# C=C1CC[SiH]1CC

| product | barrier (kJ/mol) | reaction energy (kJ/mol) | kind |
|---|---|---|---|
| C=C.C=C1CC[SiH2]1 | 333 ± 2 | 143 ± 2 | loss of ethylene |


# C=C(OC)PBr.NPF

| product | barrier (kJ/mol) | reaction energy (kJ/mol) | kind |
|---|---|---|---|
| COC(C)(PBr)P(N)F | 146 ± 3 | -102 ± 3 | addition |
| COC(C)(Br)PNPF | 176 ± 3 | -55 ± 3 |  |
| COC(C)(NPF)PBr | 230 ± 3 | -69 ± 3 | addition |
| COC(CNPF)PBr | 240 ± 3 | -50 ± 3 | addition |


# CC1=CSN=C([C@H]2C[C@H]2C)C1

| product | barrier (kJ/mol) | reaction energy (kJ/mol) | kind |
|---|---|---|---|
| C=CC/C=C1/CC(C)=CSN1 | 166 ± 3 | 43 ± 3 |  |
| C=C(C)C=S.C[C@@H]1C[C@@H]1C#N | 181 ± 3 | 75 ± 3 | retro-[4+2] cycloaddition |
| C=CC/C=C1\CC(C)=CSN1 | 237 ± 3 | 47 ± 3 |  |
| CC1=CSN/C(=C2/CC2C)C1 | 314 ± 3 | 95 ± 3 | [1,3] hydrogen shift |
| C=C1[CH-][S+]=N[C@H]([C@H]2C[C@H]2C)C1 | 386 ± 9 | 114 ± 3 | [1,4] hydrogen shift |


# CCOC1=C=C(C)C(S)=CC1

| product | barrier (kJ/mol) | reaction energy (kJ/mol) | kind |
|---|---|---|---|
| CCOc1ccc(S)c(C)c1 | 144 ± 3 | -281 ± 3 |  |
| CCOC1=C=C(C)C(=S)CC1 | 224 ± 3 | -26 ± 3 | [1,3] hydrogen shift |
| CCOC1=CC2(C)SC2=CC1 | 294 ± 3 | -76 ± 3 |  |